[R]N(O)C(=O)O (loss of carbon dioxide): computed barriers for 7 substituents R (gas phase, electronic energies; products apart; closed-shell steps only; lowest routes found; from a machine-learned potential, ±0.5 kcal/mol)

R = fluoromethyl: O=C(O)N(O)CF → O=C=O.ONCF

barrier, reaction energy (kcal/mol)
- ethyl  39.0  0.1
- cyclobutyl  38.7  0.2
- dihydroxyboryl  52.5  4.5
- bromo  35.5  -12.8
- methyl  38.3  -0.1
- H  41.2  -2.0
- fluoromethyl  42.6  -2.9